Isomers, calculated energies in kcal/mol (gas phase, no zero-point energy; best shapes found; from a machine-learned potential)

N#CSC[C@H]1C[C@H](Br)O[C@H]1S < N#CSCCCC(Br)OC=S < N#CSC[C@H](C=S)C[C@@H](O)Br
0.0, 7.9 ± 0.8, 9.8 ± 0.8

---

CC[C@](N)(NC)[C@@H](C)C=S < CC[C@](N)(NC)[C@H]1C[C@H]1S < CC[C@]([NH3+])(NC)[C-]1C[C@H]1S
0.0, 9.6 ± 0.7, 74.9 ± 0.7

---

C[C@H]1C[C@H]2C[C@@]2(CN)C1=O < C[C@@]12C[C@H]3CO[C@@H]1[C@]32CN < C[C@H]1C[C@H]2CO[C][C@]21CN < C[C@H]1C[C@H]2C=[O+][C-]1[C@H]2CN < C[C@H]1C[C@H]2COC1=C2CN
0.0, 32.0 ± 2.1, 59.0 ± 2.1, 80.1 ± 2.1, 81.4 ± 2.1

---

C=C(CC(N)C=O)[N+](=O)[O-] < C=C1CO[C@H]2ON1O[C@@H]2N < C=C(CO/C=C/N)[N+](=O)[O-] < C=C(CO/C=C/N)ON=O < N/C=C/OCC1=[N+]([O-])OC1 < C=C1COC(C=[NH2+])ON1[O-]
0.0, 8.7 ± 0.7, 20.0 ± 0.7, 21.9 ± 0.7, 40.2 ± 0.7, 56.8 ± 2.1

---

C=C(CC)/N=C/OCC < C=N/C(=C\OCC)CC < CCOCC1(CC)C=N1 < CCO[C@H]1N2C[C@@]12CC
0.0, 16.4 ± 0.6, 34.9 ± 0.6, 36.1 ± 0.6

---

CN(C)C1C=CCOC1 < CN(C)CC1C=CCO1 < C=CCC(C=O)N(C)C < C=CCO/C=C/N(C)C < CN(C)/C=C/OC1CC1 < C=CCO/[C-]=C/[NH+](C)C
0.0, 0.8 ± 0.6, 1.0 ± 0.6, 17.8 ± 0.6, 23.2 ± 0.6, 73.5 ± 0.6